Substituent effects on [R]CN=C=N with silane, calculated (gas phase, no zero-point energy; reactants and products apart; lowest routes found; from a machine-learned potential)

R = hydroxy: N=C=NCO.[SiH4] → OCN=C=N[SiH3].[H][H]

| R | barrier (eV) | reaction energy (eV) |
|---|---|---|
| H | 2.01 ± 0.02 | -0.51 ± 0.02 |
| ethyl | 2.01 ± 0.02 | -0.56 ± 0.02 |
| silyl | 2.03 ± 0.02 | -0.47 ± 0.02 |
| dimethylamino | 2.09 ± 0.03 | -0.58 ± 0.02 |
| amino | 2.10 ± 0.02 | -0.49 ± 0.02 |
| carbamoyl | 2.11 ± 0.03 | -0.57 ± 0.02 |
| nitro | 2.11 ± 0.03 | -0.61 ± 0.02 |
| trifluoromethoxy | 2.12 ± 0.03 | -0.58 ± 0.03 |
| hydroxy | 2.14 ± 0.02 | -0.51 ± 0.02 |
| acetamido | 2.28 ± 0.03 | -0.62 ± 0.03 |